Easiest reactions found, calculated (gas phase, no zero-point energy; closed-shell steps only; ±3 kJ/mol)

Reactions of CC[C@H]1NC=N[C@@H]1C

| product | barrier (kJ/mol) | reaction energy (kJ/mol) |
|---|---|---|
| CCC/C(C)=N\C=N | 335 | +51 |